Easiest reactions found, calculated (gas phase, electronic energies; relative to separate molecules; products apart, ions in contact)

reaction, barrier, reaction energy (kcal/mol)
COC(Cl)C#N.N=C(N)CF>>COC(Cl)C(=N)N/C(N)=C/F  29.1 ± 0.8  -7.0 ± 0.8
COC(Cl)C#N.N=C(N)CF>>COC(Cl)=C=NC(N)(N)CF  35.6 ± 0.8  18.2 ± 0.8
COC(Cl)C#N.N=C(N)CF>>CNC(=[NH2+])CF.N#CC=O.[Cl-]  67.1 ± 0.8  -23.4 ± 0.8
C[C@@]12C[C@@H]1C=C(Cl)C2=C=O>>CC1=C2C(=O)C2(Cl)C=CC1  30.9 ± 0.7  24.9 ± 0.7
C[C@@]12C[C@@H]1C=C(Cl)C2=C=O>>C=C1C=C(Cl)C(=C=O)C1C  60.8 ± 2.1  -10.1 ± 0.7
C[C@@]12C[C@@H]1C=C(Cl)C2=C=O>>C=C1CC1/C=C(/Cl)C#CO  79.3 ± 0.7  60.0 ± 0.7
C[C@@]12C[C@@H]1C=C(Cl)C2=C=O>>C=C1C(=C=O)C(Cl)=CC1C  81.6 ± 2.1  -7.7 ± 0.7
C[C@@]12C[C@@H]1C=C(Cl)C2=C=O>>CC1=C=C(Cl)[C@@H]2C(=O)[C@@H]2C1  99.7 ± 0.7  45.4 ± 0.7
C=C(N)C(=N\N)/C(O)=C\CC>>CC[C@@H]1C(=O)/C(=N/N)[C@]1(C)N  44.0 ± 0.8  -4.2 ± 0.8
C=C(N)C(=N\N)/C(O)=C\CC>>C=C(N)[C@@]1(NN)C(=O)[C@H]1CC  44.0 ± 0.8  27.9 ± 0.8
C=C(N)C(=N\N)/C(O)=C\CC>>C=C(N)/C(NN)=C(O)/C=C\C  44.6 ± 0.8  9.8 ± 0.8
C=C(N)C(=N\N)/C(O)=C\CC>>C=CN.CC/C=C(/[O-])C#[N+]N  76.5 ± 0.8  72.1 ± 0.8
CC[C@@H](S)[C@]1(N)CC1=N>>CC[C@@H]([S-])[C@]1(N)CC1=[NH2+]  32.9 ± 0.6  31.1 ± 0.6
CC[C@@H](S)[C@]1(N)CC1=N>>CC[C@H]1S[C@@]1(N)CC=N  39.9 ± 0.7  -26.3 ± 0.6
CC[C@@H](S)[C@]1(N)CC1=N>>CC[C@H]1SC(=N)[C@]1(C)N  56.0 ± 0.6  -35.6 ± 0.6
CC[C@@H](S)[C@]1(N)CC1=N>>CC[C@@H](S)[C@@](C)(N)C#N  76.2 ± 0.7  -38.0 ± 0.6
C=C(C)C(S)=C=CC>>C/C=C1/CC(C)=C1S  33.6 ± 0.6  -7.1 ± 0.6
C=C(C)C(S)=C=CC>>C=C(C)C(=S)/C=C\C  43.9 ± 0.6  -14.4 ± 0.6
C=C(C)C(S)=C=CC>>C=C(C)C1=C(CC)S1  55.2 ± 0.6  8.7 ± 0.6
C=C(C)C(S)=C=CC>>C=CC1=C(S)C1(C)C  60.8 ± 0.7  14.6 ± 0.6
C=C(C)C(S)=C=CC>>C=CC#CC(=C)C.S  62.0 ± 2.1  20.5 ± 0.6
C=C(C)C(S)=C=CC>>CC#CC(S)=C(C)C  73.2 ± 0.6  -3.6 ± 0.6
N/N=C(/N)C(N)N>>N.N=N/C(N)=C/N  43.1 ± 0.5  15.9 ± 0.5
N/N=C(/N)C(N)N>>N=C(NN)C(N)N  48.2 ± 0.5  1.3 ± 0.5
N/N=C(/N)C(N)N>>[NH-]NC(=[NH2+])C(N)N  66.8 ± 0.5  21.7 ± 0.5
N/N=C(/N)C(N)N>>N=C=NN.N[CH-][NH3+]  79.0 ± 0.5  96.3 ± 0.5